Easiest calculated reactions found for C#CCCC=N, by partner (gas phase, electronic energies; relative to separate molecules; closed-shell steps only; ±0.7 kcal/mol)

acetic acid: C=C(CCC=N)OC(C)=O, barrier 32 kcal/mol, ΔE -26 kcal/mol
pyrrole: C=C(CCC=N)n1cccc1, barrier 59 kcal/mol, ΔE -35 kcal/mol
cyclopentadiene: N=CCCC1=C[C@@H]2C=C[C@H]1C2, barrier 24 kcal/mol, ΔE -32 kcal/mol
nitrone: C#CCCC1NCN(C)O1, barrier 13 kcal/mol, ΔE -24 kcal/mol
hydroxyborane: BO/C=C/CCC=N, barrier 61 kcal/mol, ΔE -25 kcal/mol
vinyl alcohol: C#CCCC(N)CC=O, barrier 15 kcal/mol, ΔE -27 kcal/mol